Isomers, calculated energies in kcal/mol (gas phase, electronic energies; best shapes found; ±0.6 kcal/mol)

N#CC1CCC1=C=C=O < O=C1C#CCCC=C=N1 < N#CC1CC=C1C#CO < O=C=C=C1CCC12C=N2
0.0, 15.9, 17.6, 38.1